Lowest calculated barriers found (electronic energies, gas phase; ±0.03 eV)

# C#C/C(C=O)=C(\C)C=S
* C#CC1=COSC=C1C, Ea = 0.91 eV, energy change 0.36 eV
* C#CC(=C=O)/C(C)=C\S, Ea = 1.08 eV, energy change 0.13 eV
* CC1=CSC2OC=C=C12, Ea = 1.87 eV, energy change 0.95 eV
* C=C=C(C=O)C(=C)C=S, Ea = 2.19 eV, energy change -0.02 eV
* C#CC1(C(C)=C=S)CO1, Ea = 2.79 eV, energy change 1.29 eV